Isomers, calculated energies in kJ/mol (electronic energies, gas phase; best shapes found; machine-learned potential, ±3 kJ/mol)

| isomer | energy |
|---|---|
| O=C=NC1=CCC(F)CC1 | 0 |
| C=CC(C/C=C/F)N=C=O | 124 |
| O=C/N=C1/[C@H]2C[C@H](F)C[C@@H]12 | 182 |